Computed reactant, transition state and product (gas phase, no zero-point energy; from a machine-learned potential, ±0.6 kcal/mol)

C=NC1(CC)[C@H](C)[C@H]1C → C=CC(C)/C(CC)=N\C

Start (Å)
C 0.064 -0.130 -2.584
N 0.771 -0.251 -1.540
C 0.189 0.144 -0.274
C 0.911 1.347 0.291
C 2.383 1.065 0.565
C -0.204 -0.950 0.679
C -0.052 -2.403 0.321
C -1.272 -0.103 0.020
C -2.137 0.845 0.807
H 0.501 -0.392 -3.542
H -0.968 0.227 -2.572
H 0.812 2.181 -0.408
H 0.420 1.650 1.215
H 2.874 1.942 0.983
H 2.485 0.246 1.278
H 2.899 0.778 -0.348
H -0.011 -0.710 1.720
H 0.961 -2.753 0.514
H -0.741 -3.017 0.901
H -0.262 -2.566 -0.735
H -1.799 -0.627 -0.771
H -3.026 0.331 1.176
H -1.612 1.244 1.671
H -2.468 1.688 0.198

Saddle point (Å), 33.9 kcal/mol above the start
C 0.129 -1.101 -2.141
N 0.677 -0.047 -1.515
C 0.107 0.475 -0.438
C 0.901 1.549 0.271
C 2.391 1.248 0.355
C -0.387 -1.008 0.751
C -0.286 -2.280 0.159
C -1.224 0.056 0.126
C -1.992 1.003 1.021
H 0.681 -1.467 -2.999
H -0.954 -1.219 -2.223
H 0.743 2.486 -0.272
H 0.501 1.709 1.270
H 2.923 2.072 0.829
H 2.564 0.347 0.944
H 2.803 1.082 -0.636
H 0.232 -0.731 1.593
H 0.387 -2.991 0.625
H -1.208 -2.723 -0.208
H 0.196 -2.018 -1.063
H -1.874 -0.368 -0.638
H -2.898 0.513 1.377
H -1.415 1.297 1.895
H -2.280 1.906 0.483

Product (Å), -7.2 kcal/mol from the start
C 0.237 -1.235 -2.174
N 0.888 -0.139 -1.471
C 0.355 0.334 -0.415
C 1.070 1.447 0.311
C 2.435 1.787 -0.259
C -0.611 -1.238 1.219
C -1.068 -2.487 1.169
C -0.940 -0.175 0.206
C -1.777 0.936 0.846
H 0.838 -1.496 -3.040
H -0.761 -0.961 -2.525
H 0.429 2.332 0.305
H 1.159 1.164 1.365
H 2.898 2.583 0.321
H 3.088 0.916 -0.248
H 2.349 2.110 -1.294
H 0.035 -0.938 2.039
H -0.812 -3.212 1.929
H -1.717 -2.814 0.367
H 0.142 -2.118 -1.539
H -1.539 -0.639 -0.578
H -2.726 0.525 1.184
H -1.275 1.371 1.710
H -1.981 1.734 0.133

Bond lengths, start to saddle to product (Å; atoms in order): C3-C6 1.50, 1.96, 2.46; C7-H20 1.09, 1.34, 2.99; C1-H20 3.08, 1.42, 1.09